Loss of carbon dioxide, calculated reaction energy (electronic energies, gas phase; products apart; closed-shell steps only)

reaction energy in kJ/mol
- COSC(=O)OC → COSC.O=C=O: -60 ± 2
- C=C(C=O)C(=O)O → C=C=CO.O=C=O: 86 ± 1
- O=C(O)CC1CCCO1 → CC1CCCO1.O=C=O: -21 ± 2
- C=C(C=O)C(=O)O → C=CC=O.O=C=O: -17 ± 1
- CCC(C)(Cl)OOC(=O)O → CCC(C)(Cl)OO.O=C=O: -28 ± 3
- CC(OCN)SC(=O)O → CC(S)OCN.O=C=O: -14 ± 3
- O=C(O)C1CCCO1 → C1CCOC1.O=C=O: -13 ± 1